Computed activation energies (electronic energies, gas phase; relative to separate molecules; closed-shell steps only; machine-learned potential)

product, barrier (kcal/mol)

From CC1(C)OCO[C@H]2NCC[C@H]21
CC(C)(OC=O)C1CCNC1	55.0 ± 0.8
CC1(C)OCO[C@H]2[NH2+]C[CH-][C@H]21	82.5 ± 0.8  (hydrogen shift)
CC(C)[C@@H]1CCN[C@@H]1OC=O	92.0 ± 2.2
C=N[C@@H]1OCOC(C)(C)[C@@H]1C	111.2 ± 0.8
CC1(C)CCC/N=C/OCO1	112.0 ± 0.8
C[C@@H]1C[C@@H]2CCN[C@@H]2OCO1	137.3 ± 0.8

---

From C=C(C)O[C@H](C)O[C@H](C)F
C=COC(C)F.CC(C)=O	50.4 ± 0.7  (loss of acetone)
C=COC(C)OC(=C)C.F	51.6 ± 0.7  (loss of hydrogen fluoride)
C=COC(=C)C.CC(O)F	64.8 ± 0.7
CC(=O)C[C@H](C)O[C@H](C)F	73.1 ± 2.1  ([1,3] shift of a group)
C#CC.C[C@@H](O)O[C@H](C)F	82.4 ± 0.7
C=C=C.C[C@@H](O)O[C@H](C)F	83.7 ± 0.7
C=CC.CC(=O)OC(C)F	94.2 ± 0.7  (loss of propene)

---

From Cc1ccc(CS)cc1.c1c[nH]cn1
CC1=C[C@H]2C(CS)=C[C@@H]1[C@@H]1NC=N[C@@H]12	41.5 ± 1.0  ([4+2] cycloaddition)
C[C@@]1(c2ncc[nH]2)C=C[C@@H](CS)C=C1	59.5 ± 1.0  (addition)
C[C@@H]1C=C[C@@](CS)(c2ncc[nH]2)C=C1	60.5 ± 1.0  (addition)

---

From O=C=C1OCP1.OCC(Br)P12=NC1O2
O=C(OCC(Br)P12=NC1O2)C1OCP1	32.8 ± 1.0  (addition)

---

From C=CC(=C)S.SC1=NCNC1
C=CC(=S)CC1(S)CNCN1	15.1 ± 0.8  (addition)
SC1=CCN2CNCC2(S)C1	29.5 ± 0.8  ([4+2] cycloaddition)
C=CC(S)CN1CNCC1=S	29.8 ± 0.8  (addition)

---

From FC(F)(F)OCS.O
F.OC(F)(F)OCS	70.4 ± 0.6
OC(F)(F)F.OCS	96.9 ± 0.6